Computed reactions and their energies (gas phase, electronic energies; reactants and products apart; ±0.7 kcal/mol)

reactant: C[C@H]1[C@](C)(N)C[S:3][S:2][C@@H:1]1N
product: CC1C(C)(N)C[S:3](=[S:2])[CH:1]1N
bonds: broken C1–S2; formed C1–S3
reaction energy: 9.8 kcal/mol

reactant: C[C@]1([NH2:2])CSS[C@@H](N)[C@@H:1]1C
product: C[C@]1([NH3+:2])CSS[C@@H](N)[C-:1]1C
bonds: broken C1–H3; formed N2–H3
reaction energy: 69.7 kcal/mol

reactant: C[C@]1(N)CS[S:3][C@@H:2](N)[C@@H:1]1C
product: CC1(N)CS[S+:3]([CH-:2]N)[CH:1]1C
bonds: broken C1–C2; formed C1–S3
reaction energy: 38.5 kcal/mol

reactant: C[C@@H]1[C@@H](N)SS[CH2:1][C@@:2]1(C)[NH2:3]
product: C[C@H]([C@@H](N)SS[CH3:1])[C:2](C)=[NH:3]
bonds: broken C1–C2, N3–H4; formed C1–H4
reaction energy: 12.0 kcal/mol

reactant: C[C@H:1]1[C@H](N)SSC[C@:2]1(C)[NH2:3]
product: C[CH2:1]C(N)SSC[C:2](C)=[NH:3]
bonds: broken C1–C2, N3–H4; formed C1–H4
reaction energy: 10.7 kcal/mol

reactant: C[C@]1(N)CSS[C@@H:2]([NH2:3])[C@@H:1]1C
product: CC(N)(CSS[CH:2]=[NH:3])[CH2:1]C
bonds: broken C1–C2, N3–H4; formed C1–H4
reaction energy: 15.1 kcal/mol

reactant: CO[C:3](SC)=[O:4].ON[C:2]#C[OH:1]
product: CO[C:3](SC)([C:2](=C=[O:1])NO)[OH:4]
bonds: broken O1–H5; formed C2–C3, H5–O4
reaction energy: -29.5 kcal/mol

reactant: CO[C:3](SC)=[O:4].O[C:1]#C[NH:2]O
product: CO[C:3](SC)([C:1](O)=C=[N:2]O)[OH:4]
bonds: broken N2–H5; formed C1–C3, H5–O4
reaction energy: -17.1 kcal/mol

reactant: CO[C:2](SC)=[O:3].ONC#C[OH:1]
product: CO[C:2](SC)([O:1]C#CNO)[OH:3]
bonds: broken O1–H4; formed O1–C2, H4–O3
reaction energy: 8.9 kcal/mol

reactant: CO[C:4](SC)=[O:5].O[C:1]#C[NH:2][OH:3]
product: CO[C:4](SC)([OH:3])[O:5][C:1](O)=C=[NH:2]
bonds: broken N2–O3; formed C1–O5, O3–C4
reaction energy: -41.3 kcal/mol

reactant: COC(=O)SC.ON[C:2]#C[OH:1]
product: COC(=O)SC.ON[CH:2]=C=[O:1]
bonds: broken O1–H3; formed C2–H3
reaction energy: -31.5 kcal/mol

reactant: CO[C:2](SC)=[O:3].OC#C[NH:1]O
product: CO[C:2](SC)([N:1](O)C#CO)[OH:3]
bonds: broken N1–H4; formed N1–C2, H4–O3
reaction energy: 6.7 kcal/mol